Isomers by computed energy, kcal/mol (gas phase, electronic energies; best shapes found; machine-learned potential, ±0.6 kcal/mol)

| isomer | energy |
|---|---|
| CC(C)=NSC(=O)SCO | 0.0 |
| CC(C)=NOC(=S)SCO | 32.9 |
| C=C(C)NOC(=S)SCO | 46.1 |
| CC(C)=NOC1(S)OCS1 | 52.0 |

| isomer | energy |
|---|---|
| O=C1CC(C(=O)O)CO1 | 0.0 |
| C=C(CC(=O)O)C(=O)O | 4.8 |
| O=C1CC(CO)C(=O)O1 | 6.1 |
| CC1COC(=O)OC1=O | 8.3 |
| O=C1O[C@@]2(O)C[C@@H]1CO2 | 16.5 |
| O=CCC(C=O)C(=O)O | 21.0 |
| O=C(O)C1C=C(O)OC1 | 22.9 |
| O=C1CC(=C(O)O)CO1 | 26.1 |
| O=C=CC(CO)C(=O)O | 32.8 |

| isomer | energy |
|---|---|
| CC1(N)C=CCCN1 | 0.0 |
| CC(=N)/C=C\CCN | 11.3 |
| C[C@@]12NCCC[C@@H]1N2 | 11.3 |
| C=CCC(C)(N)N=C | 16.5 |
| C=NC(C)(N)/C=C\C | 20.7 |

| isomer | energy |
|---|---|
| O=C[C@@H]1COC(=O)[C@H]1Cl | 0.0 |
| C=C(C=O)C(Cl)C(=O)O | 1.7 |
| O=C1OC/C(=C/O)C1Cl | 5.7 |
| O=CC(Cl)C(C=O)C=O | 20.1 |
| O=CC1COC(O)=C1Cl | 20.5 |
| O=C=C(Cl)C(C=O)CO | 32.7 |